Calculated start, saddle point and product (gas phase, no zero-point energy; from a machine-learned potential, ±3 kJ/mol)

C[C@@H](O)[C@H](F)[C@@]1(C)C=N1 → CC(=O)[C@H](F)[C@@]1(C)CN1

Start (Å)
C 0.53 -1.00 2.36
C 0.76 -0.28 1.04
O 1.80 -0.97 0.38
C -0.52 -0.22 0.22
F -0.93 -1.51 -0.08
C -0.43 0.56 -1.07
C -1.56 0.35 -2.04
C 0.41 1.75 -1.13
N 0.98 0.77 -1.67
H -0.23 -0.49 2.95
H 1.46 -1.03 2.92
H 0.21 -2.02 2.17
H 1.06 0.76 1.25
H 1.92 -0.58 -0.49
H -1.31 0.22 0.84
H -1.43 0.98 -2.91
H -2.51 0.60 -1.57
H -1.60 -0.69 -2.35
H 0.60 2.79 -0.94

Saddle point (Å), 160 kJ/mol above the start
C 0.69 -0.57 2.42
C 0.65 -0.54 0.93
O 1.67 -1.05 0.29
C -0.64 -0.63 0.13
F -0.84 -1.93 -0.32
C -0.43 0.33 -1.03
C -1.54 0.49 -2.03
C 0.54 1.33 -0.60
N 0.98 0.43 -1.50
H -0.07 0.08 2.85
H 1.67 -0.28 2.78
H 0.49 -1.59 2.76
H 0.76 0.86 0.61
H 1.60 -0.58 -0.70
H -1.51 -0.36 0.72
H -1.28 1.26 -2.76
H -2.47 0.78 -1.54
H -1.71 -0.44 -2.56
H 0.66 2.40 -0.57

Product (Å), -74 kJ/mol from the start
C 0.45 -0.52 2.39
C 0.73 -1.02 1.00
O 1.80 -1.45 0.66
C -0.42 -0.93 0.01
F -0.42 -2.06 -0.79
C -0.31 0.28 -0.89
C -1.56 0.60 -1.66
C 0.64 1.37 -0.54
N 0.94 0.44 -1.64
H -0.16 0.39 2.36
H 1.38 -0.33 2.92
H -0.12 -1.28 2.93
H 1.23 1.29 0.36
H 1.61 -0.25 -1.32
H -1.38 -0.92 0.54
H -1.36 1.42 -2.35
H -2.37 0.88 -1.00
H -1.87 -0.27 -2.24
H 0.40 2.37 -0.85

Changing bonds at start, saddle and product (Å; atoms numbered as listed): C2–H13 1.10, 1.44, 2.45; O3–H14 0.96, 1.09, 2.32; C8–H13 2.65, 1.31, 1.08; N9–H14 2.02, 1.43, 1.02


C=C(OC)C(=C=O)CN → COC1=C(CN)C(=O)C1 (ring closure (ring of 4))

Start (Å)
C -1.61 -1.11 0.31
C -0.67 -0.16 0.18
O 0.04 0.38 1.21
C -0.23 -0.13 2.50
C -0.27 0.45 -1.09
C -1.15 0.55 -2.06
O -1.92 0.65 -2.92
C 1.14 0.94 -1.32
N 2.07 -0.19 -1.37
H -2.06 -1.51 -0.58
H -1.95 -1.48 1.26
H 0.44 0.38 3.17
H -1.26 0.07 2.79
H -0.05 -1.20 2.53
H 1.19 1.46 -2.27
H 1.38 1.66 -0.53
H 3.02 0.15 -1.49
H 2.06 -0.68 -0.48

Saddle point (Å), 91 kJ/mol above the start
C -1.61 -0.93 0.11
C -0.48 -0.10 0.28
O 0.07 0.33 1.42
C -0.41 -0.26 2.63
C -0.08 0.43 -0.95
C -1.28 0.24 -1.62
O -2.06 0.48 -2.46
C 1.21 1.00 -1.42
N 2.22 -0.05 -1.60
H -1.49 -1.81 -0.51
H -2.39 -0.99 0.86
H 0.30 -0.00 3.40
H -1.39 0.14 2.88
H -0.48 -1.35 2.52
H 1.05 1.49 -2.38
H 1.51 1.77 -0.70
H 3.10 0.36 -1.88
H 2.38 -0.52 -0.72

Product (Å), -13 kJ/mol from the start
C -1.70 -0.64 -0.01
C -0.35 -0.06 0.36
O 0.33 -0.07 1.50
C -0.30 -0.75 2.59
C -0.04 0.47 -0.85
C -1.32 -0.01 -1.39
O -1.89 0.04 -2.44
C 1.12 1.21 -1.41
N 2.24 0.30 -1.65
H -1.77 -1.73 -0.02
H -2.57 -0.21 0.47
H 0.35 -0.62 3.44
H -1.28 -0.31 2.80
H -0.41 -1.80 2.36
H 0.82 1.65 -2.36
H 1.37 2.04 -0.74
H 3.02 0.81 -2.05
H 2.57 -0.08 -0.78

Changing bonds at start, saddle and product (Å; atoms numbered as listed): C1–C6 2.93, 2.12, 1.56


C=C(C)/C(=C/NS)CC → CCC1=C(C)CC1NS (ring closure (ring of 4))

Start (Å)
C -2.24 0.82 1.34
C -0.92 0.77 1.09
C 0.05 1.61 1.87
C -0.37 -0.09 0.02
C -0.96 -0.05 -1.18
N -0.60 -0.78 -2.33
S -0.47 -2.48 -2.31
C 0.88 -0.89 0.30
C 2.10 -0.36 -0.44
H -2.64 1.49 2.09
H -2.93 0.18 0.81
H -0.47 2.26 2.57
H 0.65 2.23 1.20
H 0.75 0.99 2.44
H -1.78 0.65 -1.34
H -1.06 -0.47 -3.16
H 0.87 -2.57 -2.42
H 1.07 -0.89 1.37
H 0.71 -1.93 0.03
H 2.97 -1.00 -0.27
H 2.35 0.65 -0.12
H 1.91 -0.33 -1.52

Saddle point (Å), 129 kJ/mol above the start
C -2.09 0.41 0.85
C -0.72 0.48 1.23
C -0.21 1.01 2.53
C -0.01 0.05 0.14
C -0.94 0.23 -0.94
N -1.01 -0.65 -2.02
S -1.01 -2.33 -1.78
C 1.38 -0.50 0.05
C 2.19 0.06 -1.11
H -2.82 1.13 1.23
H -2.51 -0.55 0.58
H -0.87 1.79 2.90
H 0.80 1.43 2.44
H -0.18 0.23 3.30
H -1.27 1.22 -1.20
H -1.53 -0.35 -2.82
H 0.27 -2.58 -2.11
H 1.88 -0.29 1.00
H 1.34 -1.60 -0.02
H 3.19 -0.38 -1.14
H 2.29 1.14 -1.02
H 1.70 -0.15 -2.06

Product (Å), 12 kJ/mol from the start
C -1.89 0.29 0.39
C -0.60 0.30 1.18
C -0.35 0.50 2.63
C 0.18 0.07 0.11
C -0.97 0.11 -0.87
N -1.11 -1.03 -1.76
S -1.29 -2.55 -1.02
C 1.64 -0.12 -0.13
C 2.18 0.85 -1.18
H -2.50 1.19 0.42
H -2.53 -0.58 0.57
H -0.73 1.47 2.96
H 0.71 0.44 2.86
H -0.87 -0.27 3.21
H -0.97 1.00 -1.51
H -1.86 -0.89 -2.43
H -0.12 -3.08 -1.40
H 2.18 -0.01 0.81
H 1.81 -1.15 -0.47
H 3.24 0.66 -1.37
H 2.07 1.88 -0.85
H 1.65 0.72 -2.12

Bond lengths, start to saddle to product (Å; atoms in order): C1–C5 2.96, 2.14, 1.57